Computed reactions, easiest found (gas phase, electronic energies; products in contact)

# Nc1ccc(CCC(=O)[O-])cc1
1. Nc1ccc([CH-]CC(=O)O)cc1; barrier 118 ± 4 kJ/mol; ΔE 117 ± 4 kJ/mol  ([1,4] hydrogen shift)
2. Nc1ccc(C/C=C(\[O-])O)cc1; barrier 228 ± 4 kJ/mol; ΔE 95 ± 4 kJ/mol  ([1,3] hydrogen shift)
3. Nc1ccc(C/C=C(/[O-])O)cc1; barrier 235 ± 4 kJ/mol; ΔE 103 ± 4 kJ/mol  ([1,3] hydrogen shift)
4. C=C([O-])OC1C=C(N)C=CC1=C; barrier 298 ± 4 kJ/mol; ΔE 270 ± 4 kJ/mol  ([3,3] sigmatropic shift)
5. C=C.Nc1ccc(C(=O)[O-])cc1; barrier 348 ± 4 kJ/mol; ΔE 75 ± 4 kJ/mol  (loss of ethylene)
6. Nc1c[c-]c(CCC(=O)O)cc1; barrier 493 ± 4 kJ/mol; ΔE 214 ± 4 kJ/mol  (hydrogen shift)
7. NC(/C=C\[O-])=C/C=C1/CCC1=O; barrier 496 ± 4 kJ/mol; ΔE 247 ± 4 kJ/mol
# CSC(C)C(=O)[O-]
1. CS/C(C)=C(/[O-])O; barrier 212 ± 2 kJ/mol; ΔE 72 ± 2 kJ/mol  ([1,3] hydrogen shift)
2. COC(=O)C(C)[S-]; barrier 266 ± 2 kJ/mol; ΔE 55 ± 2 kJ/mol  ([1,4] shift of a group)
3. C=CSC.O=[C-]O; barrier 298 ± 2 kJ/mol; ΔE 244 ± 2 kJ/mol
4. CO/C([O-])=C/SC; barrier 397 ± 2 kJ/mol; ΔE 133 ± 2 kJ/mol  ([1,3] shift of a group)
# COCCCC(=O)[O-]
1. C[O-].O=C1CCCO1; barrier 157 ± 1 kJ/mol; ΔE 123 ± 1 kJ/mol  (loss of methoxide)
2. COCC/C=C(\[O-])O; barrier 225 ± 1 kJ/mol; ΔE 95 ± 1 kJ/mol  ([1,3] hydrogen shift)
3. C.O=CCCC(=O)[O-]; barrier 321 ± 8 kJ/mol; ΔE -44 ± 1 kJ/mol  (loss of methane)
# O=CC(Cc1ccc(F)cc1)C(=O)[O-]
1. O=CO/C([O-])=C\Cc1ccc(F)cc1; barrier 160 ± 4 kJ/mol; ΔE 75 ± 4 kJ/mol  ([1,3] shift of a group)
2. O=C(O)/C(=C/[O-])Cc1ccc(F)cc1; barrier 165 ± 4 kJ/mol; ΔE 0 ± 4 kJ/mol  ([1,3] hydrogen shift)
3. O=C(/C=C/[O-])OCc1ccc(F)cc1; barrier 336 ± 4 kJ/mol; ΔE 71 ± 4 kJ/mol  ([1,3] shift of a group)
# CC(C(N)=O)C(=O)[O-]
1. CC(C(=N)O)C(=O)[O-]; barrier 198 ± 2 kJ/mol; ΔE 67 ± 2 kJ/mol  ([1,3] hydrogen shift)
2. C/C(C(=O)O)=C(/N)[O-]; barrier 208 ± 2 kJ/mol; ΔE 49 ± 2 kJ/mol  ([1,3] hydrogen shift)
3. C/C=C(\[O-])O.N=C=O; barrier 242 ± 2 kJ/mol; ΔE 174 ± 2 kJ/mol  (loss of isocyanic acid)
4. C/C=C(\[O-])OC(N)=O; barrier 246 ± 2 kJ/mol; ΔE 146 ± 2 kJ/mol  ([1,3] shift of a group)
5. C/C=C(/[O-])OC(N)=O; barrier 249 ± 2 kJ/mol; ΔE 115 ± 2 kJ/mol  ([1,3] shift of a group)
6. C=CC(N)=O.O=[C-]O; barrier 301 ± 2 kJ/mol; ΔE 240 ± 2 kJ/mol
# O=C([O-])CCc1cccs1
1. O=C(O)C[CH-]c1cccs1; barrier 104 ± 3 kJ/mol; ΔE 101 ± 3 kJ/mol  ([1,4] hydrogen shift)
2. O=C1CC/C(=C\C=C/[S-])O1; barrier 196 ± 4 kJ/mol; ΔE 77 ± 3 kJ/mol
3. [O-]/C(O)=C\Cc1cccs1; barrier 226 ± 3 kJ/mol; ΔE 95 ± 3 kJ/mol  ([1,3] hydrogen shift)
4. O=C1CCC2=C[CH-]C(O1)S2; barrier 256 ± 3 kJ/mol; ΔE 248 ± 3 kJ/mol  (ring closure (ring of 7))
5. C=C.O=C([O-])c1cccs1; barrier 298 ± 3 kJ/mol; ΔE 79 ± 3 kJ/mol  (loss of ethylene)
# CC(=O)NCCC(=O)[O-]
1. CC(=N)[O-].O=C1CCO1; barrier 229 ± 3 kJ/mol; ΔE 179 ± 3 kJ/mol
2. C/C(O)=N\CCC(=O)[O-]; barrier 237 ± 3 kJ/mol; ΔE 92 ± 3 kJ/mol  ([1,3] hydrogen shift)
3. CC(=O)NC/C=C(\[O-])O; barrier 246 ± 3 kJ/mol; ΔE 101 ± 3 kJ/mol  ([1,3] hydrogen shift)
4. C=CNC(C)=O.O=[C-]O; barrier 328 ± 3 kJ/mol; ΔE 212 ± 3 kJ/mol
5. C.O=C=NCCC(=O)[O-]; barrier 399 ± 3 kJ/mol; ΔE 87 ± 3 kJ/mol  (loss of methane)
# O=C([O-])C(CO)c1ccco1
1. [O-]/C(O)=C(/CO)c1ccco1; barrier 223 ± 2 kJ/mol; ΔE 69 ± 2 kJ/mol  ([1,3] hydrogen shift)
2. [O-]/C(=C\CO)Oc1ccco1; barrier 298 ± 2 kJ/mol; ΔE 150 ± 2 kJ/mol  ([1,3] shift of a group)
3. O=C1O[C@H]2[CH-]C=C(O2)[C@H]1CO; barrier 310 ± 2 kJ/mol; ΔE 262 ± 2 kJ/mol  (ring closure (ring of 6))
4. O=C(O)C(CO)c1cc[c-]o1; barrier 334 ± 2 kJ/mol; ΔE 187 ± 2 kJ/mol  (hydrogen shift)
5. C=O.O=C([O-])Cc1ccco1; barrier 379 ± 2 kJ/mol; ΔE 73 ± 2 kJ/mol  (loss of formaldehyde)
# CC(C(=O)[O-])c1ccc(C#N)cc1
1. C[CH-]c1ccc(C#N)cc1.O=C=O; barrier 78 ± 4 kJ/mol; ΔE 73 ± 4 kJ/mol  (dissociation)
2. C/C=C(\[O-])Oc1ccc(C#N)cc1; barrier 230 ± 4 kJ/mol; ΔE 126 ± 4 kJ/mol  ([1,3] shift of a group)
3. CC(C(=O)O)c1c[c-]c(C#N)cc1; barrier 333 ± 4 kJ/mol; ΔE 182 ± 4 kJ/mol  (hydrogen shift)
4. CO/C([O-])=C\c1ccc(C#N)cc1; barrier 351 ± 4 kJ/mol; ΔE 78 ± 4 kJ/mol  ([1,3] shift of a group)
# COC(=O)C(C)C(=O)[O-]
1. CO/C([O-])=C(/C)C(=O)O; barrier 176 ± 2 kJ/mol; ΔE 18 ± 2 kJ/mol  ([1,3] hydrogen shift)
2. CO/C([O-])=C(\C)C(=O)O; barrier 183 ± 2 kJ/mol; ΔE -3 ± 2 kJ/mol  ([1,3] hydrogen shift)
3. C/C=C(/[O-])OC(=O)OC; barrier 199 ± 2 kJ/mol; ΔE 120 ± 2 kJ/mol  ([1,3] shift of a group)
4. CC=C=O.COC(=O)[O-]; barrier 222 ± 2 kJ/mol; ΔE 124 ± 2 kJ/mol
# C#CCC(C)C(=O)[O-]
1. CC1C[C-]=COC1=O; barrier 111 ± 1 kJ/mol; ΔE 102 ± 2 kJ/mol  (ring closure (ring of 6))
2. [C-]#CCC(C)C(=O)O; barrier 146 ± 1 kJ/mol; ΔE 89 ± 1 kJ/mol  ([1,6] hydrogen shift)
3. C#CC/C(C)=C(\[O-])O; barrier 236 ± 1 kJ/mol; ΔE 104 ± 2 kJ/mol  ([1,3] hydrogen shift)
4. C=C=CO/C([O-])=C\C; barrier 238 ± 1 kJ/mol; ΔE 155 ± 2 kJ/mol  ([3,3] sigmatropic shift)